[1,5] shift of a group, calculated (gas phase, no zero-point energy; closed-shell steps only; machine-learned potential, ±0.7 kcal/mol)

(barrier, reaction energy; kcal/mol)
C=C(C)C(=O)/N=C(/C)N(C)C>>C=C(C)/C(=N/C(C)=N/C)OC  76.3  +20.5
N/C=C1\C=CC(O)CO1>>NC(O)C1=CC=CCO1  74.6  -3.6
O=C=NC1=CC(O)C=C1Br>>O=C=NC1=C(Br)C=CC1O  51.4  -0.1
O=C=NC1=CC(O)C=C1Br>>O=C=NC1=C(Br)C(O)C=C1  48.1  -0.1
CC(C#COC1=CC1)C(O)O>>C=C1C=C(C(C)C(O)O)[C]O1  33.7  -49.7
S=C=C1SCC=C1Cl>>C=C/C(Cl)=C1\SC1=S  37.9  +17.7